Easiest reactions found, calculated (gas phase, electronic energies; reactants and products apart; closed-shell steps only; machine-learned potential)

product, barrier, reaction energy (kcal/mol)

Reactions of C[SiH](C)N1N(O)N1F.O=C(F)/C=C/F
C[SiH](C)N1N(F)N1OC(O)(F)/C=C/F	44.8 ± 1.0	-2.1 ± 1.0
C[SiH](C)N1N(F)N1OC(F)CC(=O)F	45.1 ± 1.0	-23.1 ± 1.0
C[Si](C)(C(F)/C=C(\O)F)N1N(O)N1F	49.5 ± 1.0	-6.1 ± 1.0

Reactions of CCC(C)(CO)C1CC1
C/C=C/C(C)(CC)CO	70.6 ± 2.0	-9.3 ± 0.4
C=C(C)C(C)(CC)CO	76.6 ± 2.0	-8.3 ± 0.4
C=C.CC/C=C(/C)CO	82.3 ± 2.0	19.1 ± 0.4
C/C=C(\C)C1CC1.CO	86.4 ± 2.0	23.1 ± 0.4

Reactions of CCC(C)(NC)NNP
CCC(C)(NC)[NH2+]N[PH-]	44.7 ± 0.6	37.5 ± 0.6
C/C=C(/C)NC.NNP	64.3 ± 0.7	18.8 ± 0.6

Reactions of CO[C@@H](O)[C@@H](C)N(C)F
CC(C=O)N(C)F.CO	45.5 ± 0.6	16.4 ± 0.6
C=N[C@H](C)[C@H](O)OC.F	45.9 ± 0.7	-32.6 ± 0.6
C/N=C(\C)C(O)OC.F	49.2 ± 0.6	-35.3 ± 0.6
C/N=C\C(O)OC.CF	90.0 ± 0.6	-11.7 ± 0.6

Reactions of CC(=O)/C(C)=C(/O)NN
C/C(O)=C(C)/C(O)=N/N	13.0 ± 0.6	-1.7 ± 0.6

Reactions of CC[C@@H](C)[Si@@H](C)N
C=CCC.C[SiH2]N	77.0 ± 0.5	30.5 ± 0.5
C.CCC(C)[SiH]=N	81.9 ± 0.5	49.2 ± 0.5
CCCC.C[SiH]=N	83.7 ± 0.5	47.6 ± 0.5
C=[SiH]N.CCCC	92.0 ± 0.5	49.1 ± 0.5